Easiest reactions found, calculated (gas phase, no zero-point energy; relative to the pair in contact; products in contact; closed-shell steps only; machine-learned potential)

reaction, barrier, reaction energy (kcal/mol)
C=[N+]([O-])[O-].ClCc1ccncc1 -> O=[N+]([O-])CCc1ccncc1.[Cl-] | 14.7 ± 0.8 | -38.8 ± 0.8
C=[N+]([O-])[O-].ClCc1ccncc1 -> C=C1C=CN=CC1C[N+](=O)[O-].[Cl-] | 24.2 ± 0.8 | -6.4 ± 0.8
C=[N+]([O-])[O-].ClCc1ccncc1 -> C[N+](=O)[O-].ClCC1=C=C[N-]C=C1 | 32.6 ± 0.8 | 31.9 ± 0.8
C=[N+]([O-])[O-].ClCc1ccncc1 -> C=C1C=CN=CC1O[N+](=C)[O-].[Cl-] | 36.6 ± 0.8 | 28.9 ± 0.8
CCCC=[NH2+].N -> CCCCN[NH3+] | 83.0 ± 0.4 | 37.8 ± 0.4
CCCC=[NH2+].N -> CCCC#N.[H][H].[NH4+] | 99.9 ± 0.4 | 18.1 ± 0.4
C=[N+]([O-])[O-].COS(=O)(=O)OCCF -> C=[N+]([O-])OC.O=S(=O)([O-])OCCF | 7.8 ± 0.9 | -27.0 ± 0.9
C/C=[O+]/C.O -> C[OH+]C(C)O | 27.7 ± 0.2 | 4.7 ± 0.2
C/C=[O+]/C.O -> COCC[OH2+] | 41.2 ± 0.3 | 14.4 ± 0.2
C/C=[O+]/C.O -> CC=[OH+].CO | 55.1 ± 0.2 | -2.3 ± 0.2
C/C=[O+]/C.O -> CC.[C-]#[O+].[OH3+] | 86.5 ± 0.2 | 9.3 ± 0.2